Computed reactions and barriers (electronic energies, gas phase; reactants and products apart; closed-shell steps only)

CO[PH:1]C(C)(C)[OH:2] → CO[PH2:1]1C(C)(C)[O:2]1 (rearrangement): broken O2–H3; formed P1–O2, P1–H3; activation energy 43.9 ± 0.5 kcal/mol; energy change 16.6 ± 0.5 kcal/mol

CO[PH:1][C:2](C)(C)[OH:3] → CO[P:1]=[C:2](C)C.[OH2:3] (loss of water): broken P1–H4, C2–O3; formed O3–H4; activation energy 57.8 ± 0.5 kcal/mol; energy change 7.3 ± 0.5 kcal/mol

COP[C:1](C)([CH3:2])[OH:3] → COP[C:1](C)=[CH2:2].[OH2:3] (loss of water): broken C1–O3, C2–H4; formed O3–H4; activation energy 70.3 ± 0.5 kcal/mol; energy change 14.1 ± 0.5 kcal/mol

CO[PH:1]C(C)(C)[OH:2] → CO[P:1]1C(C)(C)[O:2]1.[H:3][H:4] (loss of hydrogen): broken P1–H3, O2–H4; formed P1–O2, H3–H4; activation energy 78.1 ± 0.5 kcal/mol; energy change 16.3 ± 0.5 kcal/mol

COP[C:1](C)([CH3:2])[OH:3] → COP[C:1](C)=[O:3].[CH4:2] (loss of methane): broken C1–C2, O3–H4; formed C2–H4; activation energy 87.7 ± 0.5 kcal/mol; energy change 8.9 ± 0.5 kcal/mol

---

COC(=S)/[CH:1]=C(/C)N=C1C=[CH:2]1 → COC(=S)[C@@H:1]1C(C)=NC2=C[C@H:2]21 (ring closure (ring of 5)): formed C1–C2; activation energy 36.7 ± 0.8 kcal/mol; energy change 8.6 ± 0.8 kcal/mol

---

O=C(C(Cl)=[S:2])[CH2:1]CBr → [O-]/C(C(Cl)=[SH+:2])=[CH:1]\CBr ([1,4] hydrogen shift): broken C1–H3; formed S2–H3; activation energy 54.1 ± 2.1 kcal/mol; energy change 37.2 ± 2.1 kcal/mol

O=[C:1](C(Cl)=[S:4])[CH2:2][CH2:3]Br → Br[CH:3]=[CH2:2].O=[C:1]=C(Cl)[SH:4] (fragmentation): broken C1–C2, C3–H5; formed S4–H5; activation energy 59.5 ± 0.6 kcal/mol; energy change 46.2 ± 0.6 kcal/mol

O=C(C(=S)Cl)[CH2:1][CH2:2][Br:3] → O=C(C(=S)Cl)[CH:1]=[CH2:2].[BrH:3] (loss of hydrogen bromide): broken C1–H4, C2–Br3; formed Br3–H4; activation energy 60.1 ± 0.6 kcal/mol; energy change 20.4 ± 0.6 kcal/mol

O=[C:1](C(=S)Cl)[CH2:2][CH2:3][Br:4] → O=[C:1](C(=S)Cl)[Br:4].[CH2:2]=[CH2:3] (loss of ethylene): broken C1–C2, C3–Br4; formed C1–Br4; activation energy 62.5 ± 0.6 kcal/mol; energy change 27.7 ± 0.6 kcal/mol

S=C(Cl)C(=[O:1])[CH2:2]CBr → S=C(Cl)/C([OH:1])=[CH:2]/CBr ([1,3] hydrogen shift): broken C2–H3; formed O1–H3; activation energy 70.4 ± 0.6 kcal/mol; energy change 0.3 ± 0.6 kcal/mol

---

CC(=O)C(O)[OH:3].F[C:2](OOP)=[O:1] → CC(=O)[C@H](O)[O:3][C@@:2](F)(OOP)[OH:1] (addition): broken O3–H4; formed O1–H4, C2–O3; activation energy 40.6 ± 0.8 kcal/mol; energy change -5.3 ± 0.8 kcal/mol

---

C[O+]([BH2-]C(=[S:1])[O:2][CH2:3][OH:4])P(C)C=O → C[O+]([BH2-]C(=[SH+:1])[O-:2])P(C)C=O.[CH2:3]=[O:4] (loss of formaldehyde): broken O2–C3, O4–H5; formed S1–H5; activation energy 26.1 ± 0.8 kcal/mol; energy change 14.1 ± 0.8 kcal/mol

C[O+:1]([P:2](C)C=O)[BH2-:3]C(=S)OCO → C[O:1][BH:3]C(=S)OCO.C[PH:2]C=O (fragmentation): broken O1–P2, B3–H4; formed P2–H4; activation energy 35.6 ± 0.8 kcal/mol; energy change -8.7 ± 0.8 kcal/mol

CP(C=O)[O+:2]([CH3:1])[BH2-:3]C(=S)OCO → CP(C=O)[O:2][BH:3]C(=S)OCO.[CH4:1] (loss of methane): broken C1–O2, B3–H4; formed C1–H4; activation energy 60.4 ± 0.9 kcal/mol; energy change -33.1 ± 0.8 kcal/mol

C[O+]([BH2-][C:1](OC[OH:3])=[S:2])P(C)C=O → C[O+]([BH2-][CH:1]1OC[O:3][S:2]1)P(C)C=O (rearrangement): broken O3–H4; formed C1–H4, S2–O3; activation energy 85.4 ± 0.9 kcal/mol; energy change 23.6 ± 0.9 kcal/mol

CP(C=O)[O+]([CH3:1])[BH2-:2]C(=S)OCO → CP(C=O)[O+]1[CH2:1][BH-:2]1C(=S)OCO.[H:3][H:4] (loss of hydrogen): broken C1–H3, B2–H4; formed C1–B2, H3–H4; activation energy 91.1 ± 0.8 kcal/mol; energy change 29.6 ± 0.9 kcal/mol

---

O=[C:1]1C=C[C:2]12CO2 → O=[C:1]=C/C=[C:2]1\CO1 (ring opening): broken C1–C2; activation energy 31.6 ± 0.3 kcal/mol; energy change 4.9 ± 0.3 kcal/mol

O=C1C=C[C:1]12[CH2:2][O:3]2 → O=C1C=C[CH:1]1[CH:2]=[O:3] (rearrangement): broken C1–O3, C2–H4; formed C1–H4; activation energy 51.0 ± 2.0 kcal/mol; energy change -22.4 ± 0.3 kcal/mol